Computed reactions and their energies (gas phase, electronic energies; reactants and products apart; closed-shell steps only; ±0.6 kcal/mol)

{
  "reactant": "O=C(F)C#CBO",
  "reactions_kcal_mol": [
    {
      "product": "[O+]#CC#C[BH-](O)F",
      "reaction_energy": 21.9,
      "type": "[1,4] shift of a group"
    },
    {
      "product": "O=C1C(F)=C1BO",
      "reaction_energy": 29.0
    },
    {
      "product": "O=C(F)C1=CB1O",
      "reaction_energy": -0.4
    },
    {
      "product": "OC(F)=C=C1BO1",
      "reaction_energy": 60.0
    },
    {
      "product": "B=O.C#CC(=O)F",
      "reaction_energy": 22.6
    },
    {
      "product": "O=C(F)/C=C1\\BO1",
      "reaction_energy": 19.0
    }
  ]
}

---

{
  "reactant": "C=C(CCS)/N=C\\C=O",
  "reactions_kcal_mol": [
    {
      "product": "SCCC1=NC=COC1",
      "reaction_energy": -9.3,
      "type": "ring closure (ring of 6)"
    },
    {
      "product": "O=CC1CC(CCS)=N1",
      "reaction_energy": -0.6,
      "type": "ring closure (ring of 4)"
    },
    {
      "product": "C/C(CCS)=N\\C=C=O",
      "reaction_energy": -3.6,
      "type": "[1,5] hydrogen shift"
    },
    {
      "product": "C=C(C)/N=C\\C=O.C=S",
      "reaction_energy": 26.8
    }
  ]
}

---

{
  "reactant": "CCB(N)CO.CN1CC1=O",
  "reactions_kcal_mol": [
    {
      "product": "CN(C)C(=O)CCB(N)CO",
      "reaction_energy": -53.4
    }
  ]
}

---

{
  "reactant": "COC/C(=N\\C=N\\S)OC",
  "reactions_kcal_mol": [
    {
      "product": "CO/C=C(\\N=C/NS)OC",
      "reaction_energy": 10.4,
      "type": "[1,5] hydrogen shift"
    },
    {
      "product": "C=C(N/C=N/S)OC.C=O",
      "reaction_energy": 15.2,
      "type": "loss of formaldehyde"
    }
  ]
}